Lowest calculated barriers found (gas phase, no zero-point energy; products apart; closed-shell steps only; ±0.6 kcal/mol)

Reactions of C[C@H]1CO[C@@H](N(C)O)C1

| product | barrier (kcal/mol) | reaction energy (kcal/mol) | kind |
|---|---|---|---|
| C/N=C1/CC(C)CO1.O | 63.1 | -33.0 | loss of water |
| C/N=C1\CC(C)CO1.O | 65.7 | -30.3 | loss of water |